Lowest calculated barriers found (electronic energies, gas phase; products apart; closed-shell steps only)

product, reaction energy, barrier (kJ/mol)

**CCC(C)(F)/C=C\OCON**
C=C(/C=C\OCON)CC.F	59 ± 3	246 ± 3
CC[C@@](C)(F)[C@H](C=O)CON	-48 ± 3	262 ± 3
CCC(C)(F)/C=C\OC=O.N	-188 ± 3	263 ± 9
CC/C(C)=C\C=O.NOCF	22 ± 3	267 ± 3
CCC(C)=C=COCON.F	121 ± 3	306 ± 3